Calculated relative energies of isomers, kcal/mol (gas phase, electronic energies; best shapes found; machine-learned potential)

O=C(C[SiH3])/N=C\CF < O/C(C[SiH3])=N\C=C\F < OC(=C\[SiH3])/N=C\CF < FCC/N=C1/OC1[SiH3]
0.0, 6.4 ± 0.6, 13.6 ± 0.6, 35.1 ± 0.6

CC/C=C([O-])/[S+]=C1\C=CC(Cl)=N1 < CC/C=C([O-])\[S+]=C1/C=CC(Cl)=N1 < CCC1O/C1=[S+]\[c-]1ccc(Cl)n1
0.0, 3.4 ± 2.2, 24.6 ± 2.2

C/C(F)=N\O < CC(=O)NF < C/C(O)=N\F
0.0, 4.6 ± 0.3, 5.7 ± 0.3

CS(=O)(=O)/C=N\C(=O)CCC#N < CO/C(CCC#N)=N\C=S(=O)=O < C=S1(=O)C=NC(O)(CCC#N)O1 < C=S(=O)(O)/C=N\C(=O)CCC#N
0.0, 36.2 ± 0.8, 41.0 ± 0.8, 44.2 ± 0.8

CCc1cccc(S(C)=O)c1 < [CH2-][S+](O)c1cccc(CC)c1 < CCC1=C[C-]2C=CC1O[S+]2C
0.0, 29.5 ± 0.8, 77.5 ± 0.8

C=CCC(N=C=O)C(N)=O < C=CCC(=O)/N=C/C(N)=O < C=CCC(=O)/N=C/C(=N)O < C=CC1O/C1=N/CC(N)=O < C=CCC(=O)N=C=C(N)O
0.0, 14.3 ± 0.7, 27.0 ± 0.7, 44.6 ± 0.7, 57.6 ± 0.7

C=C(C)/C=N/C(=O)COC(C)=O < C=C(C)/C=N/C1(O)COC(=C)O1 < C=C(C)/C=[NH+]/C([O-])=C/OC(C)=O
0.0, 26.4 ± 0.8, 32.0 ± 0.9

CC1=CO[Si@H](C=O)[C@]1(C)Br < CC(=C=O)C(C)(Br)[SiH2]C=O < C[C@]1(Br)[Si@@H](C=O)[C@@]1(C)C=O < C=C(C=O)C(C)(Br)/[SiH]=C/O < C[C@]1(Br)/[Si](=C\O)[C@@]1(C)C=O
0.0, 40.2 ± 0.7, 49.5 ± 0.7, 61.0 ± 0.7, 72.4 ± 0.7

C[Si](C)(C)c1ccc(O)cc1 < C[Si](C)(C)C1=CCC(=O)C=C1 < C[Si](C)(C)C1=CCC(O)=C=C1
0.0, 18.5 ± 0.8, 70.5 ± 0.8

CC1(C(=O)Br)CCCC1=O < CC1(Br)C(=O)CCCC1=O < CC1(Br)CCCC(=O)C1=O < C/C(=C/CCC=O)C(=O)Br < C=C(CCCC=O)C(=O)Br < C=CCC(=O)/C(C)=C(\O)Br
0.0, 2.5 ± 0.7, 8.5 ± 0.7, 20.7 ± 0.7, 22.5 ± 0.7, 26.4 ± 0.7